Loss of formaldehyde: 7 computed examples (electronic energies, gas phase; products apart; closed-shell steps only; machine-learned potential, ±0.6 kcal/mol)

(reaction energy; kcal/mol)
- C=C1[BH2-][OH+]N(C(C)CO)C1 → C=C([BH2-][OH2+])C/N=C\C.C=O: -17
- COC(=O)C#CCCF → C=O.O=CC#CCCF: 34
- C/C=C(\O)C(C)CO → C/C=C(/O)CC.C=O: 22
- COC1(Br)OCC(C)=C1C → C=O.CC1=C(Br)OCC1C: 27
- CON=C=C[C@H]1C[C@H]1C → C=O.C[C@@H]1C[C@@H]1CC#N: -48
- COC(CF)SC → C=O.C[SH+][CH-]CF: 64
- CCCOC(=S)OCS → C=O.CCCOC(=S)S: 21